Calculated reactions, lowest barriers found (gas phase, no zero-point energy; products apart, ions in contact)

**CC[C@H](S)[C@H](O)Br**
* Br.CCC(S)C=O, barrier 33.9 ± 0.6 kcal/mol   reaction energy 15.2 ± 0.5 kcal/mol
* Br.CC/C(S)=C\O, barrier 44.0 ± 0.6 kcal/mol   reaction energy 22.3 ± 0.5 kcal/mol
* CC/C(S)=C/Br.O, barrier 78.9 ± 0.5 kcal/mol   reaction energy 16.5 ± 0.5 kcal/mol
* C[C@H](CS)[C@H](O)Br, barrier 91.7 ± 0.5 kcal/mol   reaction energy 1.0 ± 0.5 kcal/mol
**CC(=C=C=N)OC(O)=C=O**
* C/C(=C\C#[NH+])OC([O-])=C=O, barrier 17.2 ± 0.7 kcal/mol   reaction energy 1.9 ± 2.1 kcal/mol
* CC#CC#[NH+].O=C=C([O-])O, barrier 35.9 ± 2.1 kcal/mol   reaction energy 23.1 ± 2.1 kcal/mol
**CC(N)=C=C=C=N**
* CC(=N)C#CC=N, barrier 44.9 ± 0.6 kcal/mol   reaction energy -15.4 ± 0.5 kcal/mol
* CC(=N)C=C=C=N, barrier 50.0 ± 0.6 kcal/mol   reaction energy -12.0 ± 0.5 kcal/mol
* CC([NH-])=C=CC#[NH+], barrier 56.0 ± 0.5 kcal/mol   reaction energy 28.2 ± 0.5 kcal/mol
* CC(N)=C=C1C=N1, barrier 56.9 ± 0.7 kcal/mol   reaction energy 20.5 ± 0.5 kcal/mol
* C=C(N)C#C[C]N, barrier 70.1 ± 0.5 kcal/mol   reaction energy 16.2 ± 0.6 kcal/mol
**C[C@]1(F)CO[C@](N)(O)C1**
* CC(F)(CO)CC(N)=O, barrier 31.9 ± 0.6 kcal/mol   reaction energy -8.3 ± 0.6 kcal/mol
* CC1(F)COC(=O)C1.N, barrier 41.0 ± 0.6 kcal/mol   reaction energy -0.5 ± 0.6 kcal/mol
* CC(F)(CO)CC(=N)O, barrier 49.1 ± 0.6 kcal/mol   reaction energy 4.4 ± 0.6 kcal/mol
* CC1(F)COC(=N)C1.O, barrier 49.5 ± 0.6 kcal/mol   reaction energy 10.4 ± 0.6 kcal/mol
* CC1(F)C=C(N)OC1.O, barrier 49.6 ± 0.6 kcal/mol   reaction energy 16.5 ± 0.6 kcal/mol
* CC1=CC(N)(O)OC1.F, barrier 61.1 ± 0.6 kcal/mol   reaction energy 15.4 ± 0.6 kcal/mol